Partners for NC1CO1: lowest computed barriers found (electronic energies, gas phase; reactants and products apart; closed-shell steps only; machine-learned potential)

| partner | products | barrier (kcal/mol) | reaction energy (kcal/mol) |
|---|---|---|---|
| phosphaethene | NC1COPC1 | 20.4 ± 0.4 | -60.2 ± 0.4 |
| cyclopentadiene | C1=C[C@H](N[C@@H]2CO2)CC1 | 47.3 ± 0.6 | -10.7 ± 0.6 |
| formonitrile oxide | N=CCO.[C-]#[N+]O | 8.1 ± 0.5 | +1.2 ± 0.5 |
| water | NC(O)CO | 48.2 ± 0.3 | -26.6 ± 0.3 |
| ozone | NC1(OOO)CO1 | 22.5 ± 2.1 | -50.5 ± 0.5 |
| hydrogen cyanide | N=CCOC=N | 54.5 ± 0.4 | -22.3 ± 0.4 |
| furan | N[C@H]1CO[C@H]2C=CO[C@@H]12 | 39.7 ± 0.6 | -27.9 ± 0.6 |
| nitrone | N=CCO.[CH]N(C)O | 15.6 ± 0.6 | +15.4 ± 0.6 |
| methyl vinyl ether | CO[C@H]1CC[C@@H](N)O1 | 59.6 ± 0.6 | -53.8 ± 0.6 |
| phenol | NC(O)COc1ccccc1 | 43.7 ± 0.8 | -29.3 ± 0.8 |